Computed reactions and their energies (electronic energies, gas phase; reactants and products apart)

reactant: C=C[C:2]#[C:3]NC.COC(C)[PH2:1]
product: C=C/[CH:2]=[C:3](\NC)[PH:1]C(C)OC
bonds: broken P1–H4; formed P1–C3, H4–C2
reaction energy: -1.87 ± 0.03 eV

reactant: C=C[C:3]#CNC.CC(P)[O:2][CH3:1]
product: C=C[C@@:3]([C]NC)([CH3:1])[O:2][C@@H](C)P
bonds: broken C1–O2; formed C1–C3, O2–C3
reaction energy: -0.21 ± 0.03 eV

reactant: CNC#C[CH:3]=[CH2:2].CO[CH:1](C)P
product: CNC#C[C@@H:3]([C@:1](C)(P)OC)[CH3:2]
bonds: broken C1–H4; formed C1–C3, H4–C2
reaction energy: -1.00 ± 0.03 eV

reactant: CCC(N)N([SH:1])[CH2:2]C
product: CCC(N)/[N+]([S-:1])=[CH:2]/C.[H:3][H:4]
bonds: broken S1–H3, C2–H4; formed H3–H4
reaction energy: 1.18 ± 0.02 eV

reactant: CC[CH:1]([NH2:2])[N:3](S)CC
product: CC[CH:1]=[NH:2].CC[NH:3]S
bonds: broken C1–N3, N2–H4; formed N3–H4
reaction energy: 0.78 ± 0.02 eV

reactant: CCN(S)[CH:2]([CH2:1]C)[NH2:3]
product: CCN(S)/[CH:2]=[CH:1]\C.[NH3:3]
bonds: broken C1–H4, C2–N3; formed N3–H4
reaction energy: 0.81 ± 0.02 eV

reactant: CC[N:4](S)[CH:3](N)[CH2:2][CH3:1]
product: CC[N:4](S)[CH2:2][CH:3](N)[CH3:1]
bonds: broken C1–C2, C3–N4; formed C1–C3, C2–N4
reaction energy: 0.11 ± 0.02 eV

reactant: CCN(S)[CH:2]([CH2:1]C)[NH2:3]
product: CCN(S)[CH:2]=[NH:3].C[CH3:1]
bonds: broken C1–C2, N3–H4; formed C1–H4
reaction energy: 0.47 ± 0.02 eV

reactant: C/[CH:1]=C\[NH:2][CH:3](C)N=[O:4]
product: C[CH:1](C=[NH:2])[O:4]/N=[CH:3]/C
bonds: broken N2–C3; formed C1–O4
reaction energy: -0.57 ± 0.02 eV

reactant: C/C=C\[NH:1]C(C)[N:2]=O
product: C/C=C\[N-:1]C(C)[NH+:2]=O
bonds: broken N1–H3; formed N2–H3
reaction energy: 1.04 ± 0.09 eV

reactant: C/[CH:1]=C\[NH:2][CH:3](N=O)[CH3:4]
product: C[CH2:1]C=[NH:2].O=N[CH:3]=[CH2:4]
bonds: broken N2–C3, C4–H5; formed C1–H5
reaction energy: 0.83 ± 0.02 eV

reactant: C/[CH:1]=[CH:2]\N[CH:3](C)N=[O:4]
product: C[CH:1]1[CH2:2]N[C:3](C)=N[O:4]1
bonds: broken C3–H5; formed C1–O4, C2–H5
reaction energy: -1.37 ± 0.02 eV

reactant: C/C=C\N[CH:1](C)N=[O:2]
product: C/C=C\N/[C:1](C)=N/[OH:2]
bonds: broken C1–H3; formed O2–H3
reaction energy: -0.93 ± 0.02 eV

reactant: CC#CC([SH:1])=[C:2](C)C
product: CC#CC(=[S:1])[CH:2](C)C
bonds: broken S1–H3; formed C2–H3
reaction energy: -0.01 ± 0.02 eV

reactant: CC#[C:1][C:2](=C(C)C)[SH:3]
product: CC#[CH:1].CC(C)=[C:2]=[S:3]
bonds: broken C1–C2, S3–H4; formed C1–H4
reaction energy: 1.32 ± 0.02 eV

reactant: F[C:3]1=[CH:4]CNC1.NO/[CH:1]=N/[SH:2]
product: NO[C@H:1](N=[S:2])[C@@H:4]1CNC[C@H:3]1F
bonds: broken S2–H5; formed C1–C4, H5–C3
reaction energy: -0.22 ± 0.09 eV

reactant: FC1=[CH:3]CN[CH2:4]1.NO/[CH:1]=[N:2]/S
product: NO[C@H:1]([NH:2]S)[C@@H:3]1CN[CH:4]=C1F
bonds: broken C4–H5; formed C1–C3, N2–H5
reaction energy: -0.79 ± 0.03 eV

reactant: F[C:2]1=[CH:3]CNC1.NO/C=N/[SH:1]
product: NO/C=N/[S:1][C:2]1(F)CNC[CH2:3]1
bonds: broken S1–H4; formed S1–C2, H4–C3
reaction energy: -1.31 ± 0.03 eV

reactant: F[C:2]1=[CH:3]CNC1.NO/C=N/[SH:1]
product: NO/C=N/[S:1][C@H:3]1CNC[C@@H:2]1F
bonds: broken S1–H4; formed S1–C3, H4–C2
reaction energy: -1.29 ± 0.03 eV

reactant: OC1=C[N:1](CNS)[O:2][CH2:3][O:4]1
product: OC(/C=[N:1]/CNS)=[O:4].[O:2]=[CH2:3]
bonds: broken N1–O2, C3–O4
reaction energy: -1.39 ± 0.03 eV

reactant: OC1=C[N:1](CNS)[O:2][CH2:3][O:4]1
product: OC(/C=[N:1]\CNS)=[O:4].[O:2]=[CH2:3]
bonds: broken N1–O2, C3–O4
reaction energy: -1.31 ± 0.03 eV

reactant: SNCN1OCOC([OH:1])=[CH:2]1
product: SNCN1OCOC(=[O:1])[CH2:2]1
bonds: broken O1–H3; formed C2–H3
reaction energy: -0.89 ± 0.03 eV

reactant: OC/C(Br)=N/[PH2:3].OC1=[C:1]2O[CH:2]12
product: OC/C(Br)=N/[PH:3][CH:1]1O[CH:2]=C1O
bonds: broken C1–C2, P3–H4; formed C1–P3, C1–H4
reaction energy: -3.43 ± 0.03 eV

reactant: C[B:1]1/C(=[CH:3]/CC[CH:4]=[O:5])[O:2]1
product: C[B:1]1C(=[O:2])[C@H:3]2CC[C@@H:4]2[O:5]1
bonds: broken B1–O2; formed B1–O5, C3–C4
reaction energy: -0.16 ± 0.03 eV

reactant: CB1O/[C:1]1=C\[CH2:2][CH2:3]C=[O:4]
product: CB1O[C:1]1(C=[CH2:2])[O:4]C=[CH2:3]
bonds: broken C2–C3; formed C1–O4
reaction energy: 0.46 ± 0.03 eV

reactant: CB1O/[C:1]1=[CH:2]\C[CH2:3]C=[O:4]
product: CB1O[C:1]12[CH2:2]C[CH:3]=C[O:4]2
bonds: broken C3–H5; formed C1–O4, C2–H5
reaction energy: -0.58 ± 0.03 eV

reactant: CB1O/[C:1]1=C\[CH2:2]C[CH:3]=[O:4]
product: CB1O[C@@:1]12C=[CH:2]C[C@H:3]2[OH:4]
bonds: broken C2–H5; formed C1–C3, O4–H5
reaction energy: -0.57 ± 0.03 eV

reactant: CB1O/C1=C\[CH2:1][CH2:2][CH:3]=O
product: CB1O/C1=C\[CH:1]=[CH2:2].O=[CH2:3]
bonds: broken C1–H4, C2–C3; formed C3–H4
reaction energy: 1.21 ± 0.03 eV

reactant: C/C=C1\[C@@H]([SH:1])[C:2](=[O:3])[C@@]1(C)Cl
product: C/C=C1\[C@H]2[S:1][C@@:2]2([OH:3])[C@@]1(C)Cl
bonds: broken S1–H4; formed S1–C2, O3–H4
reaction energy: 0.47 ± 0.03 eV

reactant: C[C@@:2]1([Cl:3])C(=O)[C@H](S)/C1=C\[CH3:1]
product: C[C:2]1=C(C=[CH2:1])C(S)C1=O.[ClH:3]
bonds: broken C1–H4, C2–Cl3; formed Cl3–H4
reaction energy: 0.44 ± 0.03 eV

reactant: C[C@@]1(Cl)C(=O)[C@H]([SH:3])/[C:2]1=[CH:1]\C
product: C[C@@]1(Cl)C(=O)[C@H]2[C@:2]1([CH2:1]C)[S:3]2
bonds: broken S3–H4; formed C1–H4, C2–S3
reaction energy: -0.19 ± 0.03 eV

reactant: C/C=C1\[C@@H]([SH:1])[C:2](=O)[C@@:3]1(C)Cl
product: C/C=C(\[C@H]1[S:1][C:2]1=O)[C@H:3](C)Cl
bonds: broken S1–H4, C2–C3; formed S1–C2, C3–H4
reaction energy: -0.15 ± 0.03 eV

reactant: C/C=C1/[C@](C)(Cl)[C:3](=O)[C@@H:1]1[SH:2]
product: C/C=C(/C(C)(Cl)[CH:3]=O)[CH:1]=[S:2]
bonds: broken C1–C3, S2–H4; formed C3–H4
reaction energy: -0.05 ± 0.03 eV

reactant: Cl[C@H]1[C@@](Br)(C=[O:1])C[C@@H:2]2C[Si@H:3]12
product: Cl[C@H]1[C@@]2(Br)C=[O+:1][Si-:3]1C[CH2:2]C2
bonds: broken C2–Si3, Si3–H4; formed O1–Si3, C2–H4
reaction energy: -0.33 ± 0.03 eV

reactant: CO/C(=C/[CH:2](CN(C)C)[F:3])[CH3:1]
product: COC(/C=[CH:2]/CN(C)C)=[CH2:1].[FH:3]
bonds: broken C1–H4, C2–F3; formed F3–H4
reaction energy: 0.45 ± 0.03 eV

reactant: C/C([O:2][CH3:1])=[CH:3]\C(F)CN(C)C
product: CC(=[O:2])[C@H:3]([C@H](F)CN(C)C)[CH3:1]
bonds: broken C1–O2; formed C1–C3
reaction energy: -0.97 ± 0.03 eV

reactant: CO/[C:1](C)=[CH:2]/C(F)CN(C)[CH3:3]
product: CO[C@@H:1](C)[C@@H:2]1[C@H](F)CN(C)[CH2:3]1
bonds: broken C3–H4; formed C1–H4, C2–C3
reaction energy: -0.63 ± 0.03 eV

reactant: CO/C(=C/[CH:2](F)[CH2:3]N(C)C)[CH3:1]
product: CN(C)[CH3:3].COC(/C=[CH:2]/F)=[CH2:1]
bonds: broken C1–H4, C2–C3; formed C3–H4
reaction energy: 1.01 ± 0.03 eV

reactant: Br/C(N=[O:1])=C1\CNO[CH2:2]1
product: Br/C(=N/[OH:1])C1=[CH:2]ONC1
bonds: broken C2–H3; formed O1–H3
reaction energy: -0.91 ± 0.03 eV

reactant: Br/C(N=[O:1])=[C:2]1\CNOC1
product: BrC1=N[O:1][C:2]12CNOC2
bonds: formed O1–C2
reaction energy: -0.21 ± 0.03 eV

reactant: Br/C(N=[O:1])=[C:2]1\CNO[CH2:3]1
product: BrC1=N[O:1][C@H:3]2ONC[C@H:2]12
bonds: broken C3–H4; formed O1–C3, C2–H4
reaction energy: -0.10 ± 0.03 eV

reactant: Br/C(N=[O:1])=[C:2]1/CO[NH:3]C1
product: Br/C(=N/[OH:1])[C:2]12CO[N:3]1C2
bonds: broken N3–H4; formed O1–H4, C2–N3
reaction energy: 0.58 ± 0.03 eV

reactant: Br/C(N=[O:1])=C1\[CH2:2]N[O:3][CH2:4]1
product: BrC1=N[O:1][CH2:4]/C1=[CH:2]\N[OH:3]
bonds: broken C2–H5, O3–C4; formed O1–C4, O3–H5
reaction energy: -0.94 ± 0.03 eV